Isomers, calculated energies in kcal/mol (gas phase, no zero-point energy; best shapes found; machine-learned potential, ±0.6 kcal/mol)

CCCC(N)NC=O < CCCC(N)(N)C=O < NC(N)CCCC=O < NC(N)CC/C=C/O
0.0, 14.1, 15.2, 23.9

C[C@H]1[C@@H](C)CN[C@H]1CCCl < CC(C)[C@H](C)C(=N)[C@H](C)Cl < CC(C)C(C)C(=N)CCCl < CC(C)C(C)/C(N)=C\CCl
0.0, 0.5, 1.9, 4.3